Loss of propene, calculated (gas phase, electronic energies; products apart; closed-shell steps only; from a machine-learned potential)

barrier, reaction energy in kcal/mol
- CC(C)N=C=C(Cl)C(C)C → C=CC.CC(C)C(Cl)C#N: 37.4 ± 0.7, -2.6 ± 0.7
- C=CCOC(NC)[SiH2]N → C=CC.CNC(=O)[SiH2]N: 43.4 ± 0.6, -17.8 ± 0.6
- C=C(OCCC)[SiH2]CC → C=CC.CC[SiH2]C(C)=O: 51.7 ± 0.6, 10.3 ± 0.6
- COC(C)C(=O)OC(C)C → C=CC.COC(C)C(=O)O: 52.5 ± 0.4, 19.3 ± 0.4
- C#CC1(C(C)C)CN1 → C=C=C1CN1.C=CC: 66.2 ± 0.6, 38.5 ± 0.6
- CCCOC(C)(O)SC → C=CC.CSC(C)(O)O: 69.2 ± 0.6, 15.6 ± 0.6
- BCOCCC → BCO.C=CC: 73.3 ± 0.4, 16.7 ± 0.4
- CCCN(CN)C(C)=O → C/C(O)=N/CN.C=CC: 74.0 ± 0.6, 29.9 ± 0.6
- CCCC(=C=C=O)NC[SiH2]C → C=CC.C[SiH2]CNC#CC=O: 74.3 ± 0.8, 44.8 ± 0.8
- CCC/C(C)=C(/CC)C(=O)O → C/C=C(\CC)C(=O)O.C=CC: 75.7 ± 2.0, 22.7 ± 0.4
- C=C(C)P(N)CSC(C)Cl → C=CC.CC(Cl)S/C=P\N: 78.4 ± 0.7, 24.0 ± 0.7
- CCOC#CNC(C)C → C=CC.CCOC#CN: 78.9 ± 0.6, 21.2 ± 0.6